[1,3] hydrogen shift, calculated (electronic energies, gas phase; closed-shell steps only; ±0.6 kcal/mol)

(barrier; kcal/mol)
CC1=CC(F)C(=O)C1>>CC1=CC(F)=C(O)C1  85
N=C(O)CC1CCC1>>NC(=O)CC1CCC1  35
C=C=C(NC)N(C)CS>>C=C=C(NC)[NH+](C)C[S-]  31
C=C(O)C(F)C(=C)F>>C=C(F)C(F)C(C)=O  61
C[C@H](CF)[C@H](C#N)C=O>>CC(CF)/C(C#N)=C\O  67
C/C([O-])=C\C(=O)CC1CCC1>>CC(=O)C/C([O-])=C/C1CCC1  67
CC[Si@H](OC)[C@H](C)C=O>>CC[SiH](OC)/C(C)=C\O  62
CC(=O)CC(=N)O>>CC(=O)/C=C(\N)O  62
CC(=O)C(O)(Cl)Cl>>C=C(O)C(O)(Cl)Cl  76
NCC(S)CCC=S>>NCC(S)C/C=C/S  59
CCC(C)/C=C(/N)NC>>CCC(C)CC(=N)NC  54
COC1CCNC(=O)S1>>COC1CCN=C(O)S1  44
Cc1ccc(CC(=N)O)cc1>>Cc1ccc(CC(N)=O)cc1  35
O=C1SCSC1O>>OC1=C(O)SCS1  75
C[C@H](O)O[C@@H](N)S>>C[C@H](O)O[C@@H]([NH3+])[S-]  33